Easiest reactions found, calculated (gas phase, electronic energies; products apart; from a machine-learned potential, ±2 kJ/mol)

Reactions of C/N=N/C[Si](C)(C)C

| product | barrier (kJ/mol) | reaction energy (kJ/mol) | kind |
|---|---|---|---|
| [CH2-]/[N+](=N/C)[Si](C)(C)C | 149 | 79 | [1,2] shift of a group |
| C=NNC.C=[Si](C)C | 225 | 231 |  |
| CN/N=C\[Si](C)(C)C | 245 | 16 | [1,3] hydrogen shift |
| C=NNC[Si](C)(C)C | 273 | 15 | [1,3] hydrogen shift |
| C=NN=C.C[SiH](C)C | 336 | 118 |  |
| C=N/N=C/[Si](C)(C)C.[H][H] | 369 | 134 | loss of hydrogen |

---

Reactions of C#CCC/N=N\C

| product | barrier (kJ/mol) | reaction energy (kJ/mol) | kind |
|---|---|---|---|
| C=C=CN(C)N=C | 171 | -10 | [3,3] sigmatropic shift |
| C#CC/C=N\N=C.[H][H] | 296 | 94 | loss of hydrogen |